Calculated reactions, lowest barriers found (gas phase, electronic energies; products apart; closed-shell steps only; machine-learned potential)

Reactant: CC(F)(CP)CC(=O)C#N
Product: C[C@]1(F)CP[C@](O)(C#N)C1
Reaction energy: -12 ± 1 kcal/mol
Barrier: 44 ± 1 kcal/mol

Reactant: CC(F)(CP)CC(=O)C#N
Product: C[C@]1(F)CP[C@@](O)(C#N)C1
Reaction energy: -12 ± 1 kcal/mol
Barrier: 51 ± 2 kcal/mol

Reactant: CC(F)(CP)CC(=O)C#N
Product: C/C(=C\C(=O)C#N)CP.F
Reaction energy: +13 ± 1 kcal/mol
Barrier: 54 ± 1 kcal/mol

Reactant: CC(F)(CP)CC(=O)C#N
Product: C/C(=C\P)CC(=O)C#N.F
Reaction energy: +15 ± 1 kcal/mol
Barrier: 61 ± 1 kcal/mol

Reactant: CC(F)(CP)CC(=O)C#N
Product: C=C(F)CP.C=C(O)C#N
Reaction energy: +32 ± 1 kcal/mol
Barrier: 62 ± 1 kcal/mol

Reactant: CC(F)(CP)CC(=O)C#N
Product: C[C@]1(F)CPO[C@H](C#N)C1
Reaction energy: -23 ± 1 kcal/mol
Barrier: 62 ± 1 kcal/mol

Reactant: CC(F)(CP)CC(=O)C#N
Product: CC(F)(/C=C(\O)C#N)CP
Reaction energy: +7 ± 1 kcal/mol
Barrier: 74 ± 1 kcal/mol

Reactant: c1ccc(Cc2ccon2)cc1
Product: C1=C[C@H]2[C@@H](C=C1)[C@@H]2c1ccon1
Reaction energy: +35 ± 1 kcal/mol
Barrier: 78 ± 2 kcal/mol

Reactant: c1ccc(Cc2ccon2)cc1
Product: C1=C[C@H]2C3=C[C@@H]1[C@@H]1ON=C(C3)[C@@H]12
Reaction energy: +70 ± 1 kcal/mol
Barrier: 92 ± 1 kcal/mol

Reactant: c1ccc(Cc2ccon2)cc1
Product: C1=C2Cc3ccccc3C1ON2
Reaction energy: +61 ± 1 kcal/mol
Barrier: 98 ± 1 kcal/mol

Reactant: CC1CC(C)(C)CO1
Product: C=CCC(C)(C)CO
Reaction energy: +13 ± 1 kcal/mol
Barrier: 66 ± 1 kcal/mol

Reactant: CC1CC(C)(C)CO1
Product: C/C=C/C(C)(C)CO
Reaction energy: +10 ± 1 kcal/mol
Barrier: 83 ± 1 kcal/mol

Reactant: CC1CC(C)(C)CO1
Product: C/C=C\C(C)(C)CO
Reaction energy: +14 ± 1 kcal/mol
Barrier: 88 ± 1 kcal/mol

Reactant: CC1CC(C)(C)CO1
Product: CCCC(C)(C)C=O
Reaction energy: 0 ± 1 kcal/mol
Barrier: 91 ± 2 kcal/mol

Reactant: C/C=C(\NC(C)P)OC
Product: C=CP.CCC(=N)OC
Reaction energy: +5 ± 1 kcal/mol
Barrier: 50 ± 1 kcal/mol

Reactant: C/C=C(\NC(C)P)OC
Product: C/C=C(\N)OC.C=CP
Reaction energy: +18 ± 1 kcal/mol
Barrier: 78 ± 1 kcal/mol

Reactant: CS[C@H]1PC(=S)C(=O)[C@@]1(C)Cl
Product: CS[C@H]1P2S[C@@H]2C(=O)[C@@]1(C)Cl
Reaction energy: -23 ± 1 kcal/mol
Barrier: 37 ± 2 kcal/mol

Reactant: CS[C@H]1PC(=S)C(=O)[C@@]1(C)Cl
Product: C[SH+]C1P=C([S-])C(=O)C1(C)Cl
Reaction energy: +31 ± 1 kcal/mol
Barrier: 39 ± 1 kcal/mol

Reactant: CS[C@H]1PC(=S)C(=O)[C@@]1(C)Cl
Product: CS[C@H]1P=C(S)C(=O)[C@@]1(C)Cl
Reaction energy: -12 ± 1 kcal/mol
Barrier: 42 ± 1 kcal/mol

Reactant: CS[C@H]1PC(=S)C(=O)[C@@]1(C)Cl
Product: C=C1C(=O)C(=S)PC1SC.Cl
Reaction energy: +15 ± 1 kcal/mol
Barrier: 64 ± 1 kcal/mol

Reactant: CCC(=C/Cl)/N=C(\C)N
Product: CCC1=N[C@](C)(N)[C@@H]1Cl
Reaction energy: +11 ± 1 kcal/mol
Barrier: 43 ± 1 kcal/mol

Reactant: CCC(=C/Cl)/N=C(\C)N
Product: CC/C(=C/Cl)NC(C)=N
Reaction energy: +1 ± 1 kcal/mol
Barrier: 46 ± 1 kcal/mol

Reactant: CCC(=C/Cl)/N=C(\C)N
Product: C=C(N)/N=C(/CC)CCl
Reaction energy: +11 ± 1 kcal/mol
Barrier: 48 ± 1 kcal/mol

Reactant: CCC(=C/Cl)/N=C(\C)N
Product: C=C(N)N=C=CCl.CC
Reaction energy: +48 ± 1 kcal/mol
Barrier: 91 ± 1 kcal/mol